Calculated reactions and barriers (gas phase, no zero-point energy)

CC(C)[CH:2](C=[CH2:1])[S:3]/C=[CH:4]/C1CC1>>CC(C)/[CH:2]=C/[CH2:1][CH:4](C=[S:3])C1CC1
broken C2-S3; formed C1-C4
barrier 1.40 ± 0.04 eV; reaction energy -0.08 ± 0.04 eV

C=CC(S/C=C/[CH:1]1[CH2:2][CH2:3]1)C(C)C>>C=CC(S/C=C/[C:1](=[CH2:2])[CH3:3])C(C)C
broken C1-H4, C2-C3; formed C3-H4
barrier 3.15 ± 0.09 eV; reaction energy -0.54 ± 0.04 eV

C=CC(S/[CH:1]=[CH:2]/C1CC1)C(C)[CH3:3]>>C=C[C@H]1S[C@@H:1]([CH2:2]C2CC2)[CH2:3][C@@H]1C
broken C3-H4; formed C1-C3, C2-H4
barrier 3.39 ± 0.09 eV; reaction energy -0.83 ± 0.04 eV